Computed reactions, easiest found (gas phase, electronic energies; reactants and products apart)

O=CO.OCc1cccs1
* O=COC1(CO)CC=CS1, barrier 146 ± 3 kJ/mol; ΔE 18 ± 3 kJ/mol  (addition)
* O=COC1C=C(CO)SC1, barrier 164 ± 3 kJ/mol; ΔE 16 ± 3 kJ/mol  (addition)
* O=COC1CC=C(CO)S1, barrier 179 ± 3 kJ/mol; ΔE 22 ± 3 kJ/mol  (addition)

C#CCCO.O=CO
* C=C(CCO)OC=O, barrier 133 ± 1 kJ/mol; ΔE -105 ± 1 kJ/mol  (addition)
* O=CO/C=C/CCO, barrier 154 ± 1 kJ/mol; ΔE -105 ± 1 kJ/mol  (addition)
* OCC=C=CC(O)O, barrier 171 ± 1 kJ/mol; ΔE 2 ± 1 kJ/mol  (addition)

C#[N+][O-].CN(C)CO
* C[N+](C)(/C=N\[O-])CO, barrier 67 ± 2 kJ/mol; ΔE -23 ± 2 kJ/mol  (addition)
* CN(C)CO/C=N\O, barrier 115 ± 2 kJ/mol; ΔE -118 ± 2 kJ/mol  (addition)
* CN(C)C(O)/C=N\O, barrier 201 ± 3 kJ/mol; ΔE -145 ± 2 kJ/mol  (addition)

C#[N+][O-].NCO
* OCN/C=N\O, barrier 83 ± 2 kJ/mol; ΔE -149 ± 2 kJ/mol  (addition)
* NCO/C=N\O, barrier 104 ± 2 kJ/mol; ΔE -117 ± 2 kJ/mol  (addition)
* C=N.O/C=N\O, barrier 127 ± 2 kJ/mol; ΔE -69 ± 2 kJ/mol

C#[N+][O-].CO
* CO/C=N\O, barrier 108 ± 1 kJ/mol; ΔE -117 ± 1 kJ/mol  (addition)
* CO.[C-]#[N+]O, barrier 127 ± 2 kJ/mol; ΔE 61 ± 2 kJ/mol
* OC/C=N\O, barrier 211 ± 2 kJ/mol; ΔE -145 ± 1 kJ/mol  (addition)

C#[N+][O-].COCCO
* OCCOC/C=N\O, barrier 229 ± 2 kJ/mol; ΔE -137 ± 2 kJ/mol  (addition)